Loss of ketene: 8 computed examples (electronic energies, gas phase; products apart; closed-shell steps only; ±0.02 eV)

barrier, reaction energy in eV
- C#COC1(S)CCN1 → C=C=O.S=C1CCN1: 0.47, -1.48
- C=C=C(S)C(C)=O → C=C=O.CC#CS: 3.22, 1.36
- C#COC1(S)CCN1 → C=C=O.SC1=NCC1: 0.45, -0.92
- CC(=O)N(C)C1=CC1 → C=C=O.CN=C1CC1: 2.36, 1.12
- COC(=O)CPF → C=C=O.COPF: 2.15, 1.05
- CC(=O)N(C)C1=CC1 → C=C=O.CNC1=CC1: 3.36, 1.76
- C=C(ON)OCC → C=C=O.CCON: 2.93, 0.47
- C=C1O[C@H]2C[C@](C)(O2)S1 → C=C=O.CC(=S)CC=O: 1.49, 0.39